Calculated reactions, lowest barriers found (gas phase, no zero-point energy; products apart)

# OCC(F)C1=C(Br)CSC1

| product | reaction energy (kJ/mol) | barrier (kJ/mol) |
|---|---|---|
| C=O.F/C=C1\CSCC1Br | 100 ± 3 | 213 ± 3 |
| C=C([C@@H](Br)C=S)[C@@H](F)CO | 95 ± 3 | 304 ± 3 |
| F[C@@H]1CO[C@@]12CSC[C@H]2Br | 46 ± 3 | 315 ± 3 |
| F.OC/C=C1/CSC=C1Br | 60 ± 3 | 345 ± 3 |

---

# CC1=C(O)OCCC1

| product | reaction energy (kJ/mol) | barrier (kJ/mol) |
|---|---|---|
| C=C.C=C(C)C(=O)O | 50 ± 1 | 185 ± 1 |
| CC(=C=O)CCCO | 67 ± 1 | 201 ± 1 |
| CC1CCCOC1=O | -70 ± 1 | 233 ± 1 |
| C=COC(O)C(=C)C | 101 ± 1 | 379 ± 1 |